Easiest reactions found, calculated (gas phase, electronic energies; reactants and products apart; closed-shell steps only)

CCC(C)(O)CP
  CC/C(C)=C/P.O   barrier 280 ± 2 kJ/mol   ΔE = 57 ± 2 kJ/mol  (loss of water)
  C=C(CC)CP.O   barrier 282 ± 2 kJ/mol   ΔE = 64 ± 2 kJ/mol  (loss of water)
  CC/C(C)=C\P.O   barrier 284 ± 2 kJ/mol   ΔE = 57 ± 2 kJ/mol  (loss of water)
  C/C=C(\C)CP.O   barrier 290 ± 2 kJ/mol   ΔE = 56 ± 2 kJ/mol  (loss of water)
  CCC(C)(P)CO   barrier 347 ± 2 kJ/mol   ΔE = 19 ± 2 kJ/mol
  C.CCC(=O)CP   barrier 356 ± 2 kJ/mol   ΔE = 24 ± 2 kJ/mol  (loss of methane)
  CC.CC(=O)CP   barrier 363 ± 2 kJ/mol   ΔE = 35 ± 2 kJ/mol  (loss of ethane)
  CCC(C)=O.CP   barrier 367 ± 2 kJ/mol   ΔE = 34 ± 2 kJ/mol
BrC1=CCCN1.O=C1SSOC=C2CN12
  O=C1SSO[C@H]([C@@H]2CCN=C2Br)[C@H]2CN12   barrier 123 ± 5 kJ/mol   ΔE = -209 ± 4 kJ/mol  (addition)
CC(=O)C(F)(CO)CO
  C/C(O)=C(/F)CO.C=O   barrier 201 ± 3 kJ/mol   ΔE = 141 ± 3 kJ/mol  (loss of formaldehyde)
  C[C@]1(O)OC[C@@]1(F)CO   barrier 218 ± 3 kJ/mol   ΔE = 52 ± 3 kJ/mol
  C=C(F)C(C)=O.C=O.O   barrier 280 ± 3 kJ/mol   ΔE = 143 ± 3 kJ/mol
  C=C(O)C(F)(CO)CO   barrier 299 ± 3 kJ/mol   ΔE = 55 ± 3 kJ/mol  ([1,3] hydrogen shift)
  C.O=C1OCC1(F)CO   barrier 371 ± 3 kJ/mol   ΔE = 71 ± 3 kJ/mol  (loss of methane)
  CC(=O)C(F)(C=O)CO.[H][H]   barrier 414 ± 3 kJ/mol   ΔE = 128 ± 3 kJ/mol  (loss of hydrogen)
  CC(=O)CC(O)(F)CO   barrier 430 ± 3 kJ/mol   ΔE = -56 ± 3 kJ/mol
COC1NS1
  CO/C=[NH+]/[S-]   barrier 70 ± 2 kJ/mol   ΔE = -4 ± 1 kJ/mol  (ring opening)
  COC(=N)S   barrier 209 ± 8 kJ/mol   ΔE = -119 ± 2 kJ/mol
  C1=NS1.CO   barrier 255 ± 1 kJ/mol   ΔE = 111 ± 2 kJ/mol  (loss of methanol)
CCC1=NCOCC1
  C=NC(=C)CC.C=O   barrier 230 ± 2 kJ/mol   ΔE = 159 ± 2 kJ/mol  (retro-[4+2] cycloaddition)
  C=C/C(CC)=N\CO   barrier 294 ± 3 kJ/mol   ΔE = 58 ± 2 kJ/mol
  C/C=C1/CCOCN1   barrier 302 ± 2 kJ/mol   ΔE = 31 ± 2 kJ/mol  ([1,3] hydrogen shift)
C=C(/N=C\Br)C(C)(O)O
  C=C(/N=C\Br)C(C)=O.O   barrier 187 ± 3 kJ/mol   ΔE = 31 ± 3 kJ/mol  (loss of water)
  C=C/N=C\Br.CC(=O)O   barrier 298 ± 3 kJ/mol   ΔE = -10 ± 3 kJ/mol  (loss of acetic acid)